Isomers, calculated energies in kcal/mol (electronic energies, gas phase; best shapes found; machine-learned potential, ±0.6 kcal/mol)

isomer,energy
N#CC1(CC=S)CC1,0
N=C1C(=S)CC12CC2,17
N=C1C(S)=CC12CC2,22
N=C1SC12CC21CC1,40

isomer,energy
CNC1CP(C)CC1=O,0
CNCCP(C)C=C=O,18
CNC[C@@H]1[C@H](C=O)P1C,23
C=P(=CC=O)CCNC,48

isomer,energy
CC1(C)CC=CC2(CO2)N1,0
CC1(C)CC=C=C(CO)N1,28
CC1(C)CC=C2C(CO)N21,38

isomer,energy
C/C=C(\CNN)[Si](C)(O)O,0
C/C(=C\CNN)[Si](C)(O)O,2
CC[C@@]1(CNN)O[Si@]1(C)O,25
C=C[C-](C[NH2+]N)[Si](C)(O)O,38

isomer,energy
C=C(C)C(=S)NNC,0
CNNC1=C(C)CS1,19
CN[NH+]=C=C(C)C[S-],59

isomer,energy
C[C@@H]1CC2=NCC[C@H]2C1=O,0
C=NC1=C(C)C(=O)C(C)C1,6
C=C1C(=O)C(C)C/C1=N/C,15
C=NC1=C(C)C(O)=C(C)C1,20
C/N=C1/C[C@@H]2C[C@@]1(C)C2=O,30
C/N=C1\[C@@H]2[C@@H](C)C(=O)[C@]12C,50

isomer,energy
NOCNc1n[nH]c(=O)[nH]1,0
N/N=C1/NCONC(=O)N1,15
OC12NN=C(NCON1)N2,48
OC12NNC(=NCON1)N2,61
[NH-]/C1=N/N/C(O)=[NH+]\OCN1,64
OC12[N-]NC(=[NH+]1)NCON2,75

isomer,energy
C[C@]12BOC[C@H]1O2,0
C=C1BOC1CO,8
C[C@@]12BO[C@@H]1CO2,20
CC1=[O+]CC2O[BH-]12,28

isomer,energy
CC1=CNCC(N)=C1,0
CC1=CN=CC(N)C1,3
CC1=CC(N)CN=C1,3
C[C@@H]1[C@H]2N=C[C@H](N)[C@@H]12,13
C=N/C=C(C)\C=C\N,16
C[C@@H]1C=NC[C@H]2N[C@@H]12,17
CC1=CN2CC2(N)C1,17
C=N/C=C(C)\C=C/N,18
CC1=CC(N)C=[NH+][CH-]1,21
CC1=CN(N)CC=C1,25

isomer,energy
CC1=NC(O)CC1,0
CC1(O)CCC=N1,1
CC/C=N\C(C)=O,5
CC(=O)CCC=N,6